Calculated relative energies of isomers, kcal/mol (gas phase, electronic energies; best shapes found; machine-learned potential, ±0.5 kcal/mol)

| isomer | energy |
|---|---|
| CSC1CCC[Se]1 | 0 |
| CS[C@H]1[Se]C[C@@H]1C | 12 |
| CS/C=C/CC[SeH] | 20 |
| C=CC(SC)[Se]C | 21 |

| isomer | energy |
|---|---|
| CC/C=C(/F)C(N)CF | 0 |
| CCC[C@]1(F)N[C@H]1CF | 7 |
| CC/C=C(/F)C([NH3+])[CH-]F | 70 |